Computed reactions, easiest found (electronic energies, gas phase; products apart; closed-shell steps only; machine-learned potential)

Reactant: C=C(Cl)C#CC
Product: C=C=C=C(C)Cl
Reaction energy: 36 ± 2 kJ/mol
Barrier: 264 ± 2 kJ/mol

Reactant: C=C(Cl)C#CC
Product: C=C=C=C=C.Cl
Reaction energy: 150 ± 2 kJ/mol
Barrier: 282 ± 2 kJ/mol

Reactant: C=C(Cl)C#CC
Product: C#CC#CC.Cl
Reaction energy: 112 ± 2 kJ/mol
Barrier: 287 ± 2 kJ/mol

Reactant: C=C(Cl)C#CC
Product: C=C(Cl)C1=CC1
Reaction energy: 81 ± 2 kJ/mol
Barrier: 320 ± 2 kJ/mol

Reactant: C=C(Cl)C#CC
Product: C=C1C(C)=C1Cl
Reaction energy: 93 ± 2 kJ/mol
Barrier: 323 ± 9 kJ/mol